Calculated reactions and barriers (electronic energies, gas phase; reactants and products apart)

C[C@@]12C(=[CH2:1])[O:2][C@@H:3]1C=[C:4]2C>>C[C@]12C(=[O:2])[CH2:1][C@@:4]1(C)C=[CH:3]2
broken O2–C3; formed C1–C4
activation energy 136 ± 2 kJ/mol   energy change -68 ± 2 kJ/mol

C=C1O[C@@H:1]2C=C(C)[C@:2]12C>>C=C1O[CH:1]=CC(C)=[C:2]1C
broken C1–C2
activation energy 148 ± 9 kJ/mol   energy change -157 ± 2 kJ/mol

C=C1[C@@]2(C)C([CH3:3])=C[C@H:2]2[O:1]1>>C=C(C1(C)C(=[CH2:3])C=[CH:2]1)[OH:1]
broken O1–C2, C3–H4; formed O1–H4
activation energy 194 ± 2 kJ/mol   energy change -29 ± 2 kJ/mol

C=[C:1]1[O:2][C@@H:3]2C=C(C)[C@:4]12C>>C=[C:1]=[O:2].CC1=[C:4](C)[CH:3]=C1
broken C1–C4, O2–C3
activation energy 200 ± 2 kJ/mol   energy change 172 ± 2 kJ/mol

C=C[C:4](OC)=[CH2:3].NCC[CH2:1][Br:2]>>C=C[C:4](OC)([Br:2])[CH2:3][CH2:1]CCN
broken C1–Br2; formed C1–C3, Br2–C4
activation energy 153 ± 3 kJ/mol   energy change -73 ± 3 kJ/mol

C=C(OC)[CH:2]=[CH2:3].NC[CH2:1]CBr>>C=C(OC)[CH2:2][CH2:3][CH:1](CN)CBr
broken C1–H4; formed C1–C3, H4–C2
activation energy 358 ± 4 kJ/mol   energy change -89 ± 3 kJ/mol

C[C:2]#[C:1]CCBr.[ClH:3]>>C/[CH:2]=[C:1](\CCBr)[Cl:3]
broken Cl3–H4; formed C1–Cl3, C2–H4
activation energy 162 ± 2 kJ/mol   energy change -118 ± 2 kJ/mol

C[C:2]#[C:1]CCBr.[ClH:3]>>C/[C:2](=[CH:1]\CCBr)[Cl:3]
broken Cl3–H4; formed C1–H4, C2–Cl3
activation energy 165 ± 2 kJ/mol   energy change -118 ± 2 kJ/mol

C[C:2]#[C:1]CCBr.[ClH:3]>>C/[C:2](=[CH:1]/CCBr)[Cl:3]
broken Cl3–H4; formed C1–H4, C2–Cl3
activation energy 214 ± 2 kJ/mol   energy change -124 ± 2 kJ/mol